Easiest reactions found, calculated (electronic energies, gas phase; reactants and products apart; closed-shell steps only; machine-learned potential)

C[C@]1(Cl)CC=N[C@]1(C)N
* C[C@]1(Cl)C=C[N-][C@]1(C)[NH3+], activation energy 45.6 ± 0.7 kcal/mol; ΔE 40.4 ± 0.6 kcal/mol
* C.CC1(Cl)C=CN=C1N, activation energy 69.1 ± 0.6 kcal/mol; ΔE 11.2 ± 0.6 kcal/mol
* C=C(N)C(C)(Cl)CC=N, activation energy 70.7 ± 0.6 kcal/mol; ΔE 14.8 ± 0.6 kcal/mol
* CC(=N)C(C)(Cl)CC=N, activation energy 71.6 ± 2.1 kcal/mol; ΔE 12.5 ± 0.6 kcal/mol
* C=C1N=CCC1(C)Cl.N, activation energy 78.9 ± 0.8 kcal/mol; ΔE 16.6 ± 0.6 kcal/mol
* [C-]#[N+]C(C)(N)C(C)(C)Cl, activation energy 80.5 ± 0.6 kcal/mol; ΔE 15.8 ± 0.6 kcal/mol

C[C@H]1C[C@]12NC[C@@H]2F
* C[C@H]1C[C@@]12C=CN2.F, activation energy 66.5 ± 0.6 kcal/mol; ΔE 17.1 ± 0.6 kcal/mol
* C=N.CC1C/C1=C/F, activation energy 70.0 ± 2.1 kcal/mol; ΔE 24.6 ± 0.6 kcal/mol
* CC1=C(C(F)CN)C1, activation energy 74.2 ± 0.6 kcal/mol; ΔE 10.2 ± 0.6 kcal/mol
* CC(C)C1=NCC1F, activation energy 85.3 ± 0.6 kcal/mol; ΔE -16.0 ± 0.6 kcal/mol

C=CC(N)SC.CC/C(Br)=C/F
* CS[C@H](N)[C@@H](C)[C@H](C)/C(Br)=C/F, activation energy 83.4 ± 0.8 kcal/mol; ΔE -22.4 ± 0.8 kcal/mol
* C=C([C@H](N)SC)[C@@H](F)[C@H](Br)CC, activation energy 91.1 ± 0.8 kcal/mol; ΔE -29.0 ± 0.8 kcal/mol

C/N=N/C(C)(CF)OC
* C=O.CN/N=C(\C)CF, activation energy 47.0 ± 0.6 kcal/mol; ΔE 10.2 ± 0.6 kcal/mol
* C=NNC(C)(CF)OC, activation energy 64.6 ± 0.6 kcal/mol; ΔE -0.1 ± 0.6 kcal/mol
* C=C(CF)/N=N/C.CO, activation energy 71.1 ± 0.6 kcal/mol; ΔE 19.0 ± 0.6 kcal/mol
* C=N/N=C(\C)CF.CO, activation energy 79.2 ± 0.7 kcal/mol; ΔE 11.3 ± 0.6 kcal/mol
* C=N/N=C(/C)CF.CO, activation energy 79.2 ± 0.7 kcal/mol; ΔE 10.2 ± 0.6 kcal/mol

C/N=N\COCC#CCN
* C/N=N\C=O.C=C=CCN, activation energy 48.1 ± 0.7 kcal/mol; ΔE 1.2 ± 0.7 kcal/mol
* C#CCOC/N=N\C.C=N, activation energy 81.6 ± 0.7 kcal/mol; ΔE 25.8 ± 0.7 kcal/mol

C[C@H]1N[C@]2(F)ON12
* CC1[N-]OC(F)=[NH+]1, activation energy 26.5 ± 0.5 kcal/mol; ΔE 13.2 ± 0.5 kcal/mol
* CC1NN1C(=O)F, activation energy 32.9 ± 2.1 kcal/mol; ΔE -35.5 ± 0.5 kcal/mol
* CC(=N)NC(=O)F, activation energy 45.2 ± 2.1 kcal/mol; ΔE -85.7 ± 0.5 kcal/mol

C[C@H](Br)[C@H](C)Br.OC#COC=S
* C[C@@H]([C@H](C)Br)[C@](Br)([C]O)OC=S, activation energy 63.3 ± 0.8 kcal/mol; ΔE -13.7 ± 0.8 kcal/mol
* C[C@H](Br)[C@@H](Br)C/C(=[C-]\[OH2+])OC=S, activation energy 68.2 ± 0.8 kcal/mol; ΔE 10.4 ± 0.8 kcal/mol
* C[C@H](Br)[C@](C)(Br)[C@@H](S)OC#CO, activation energy 74.7 ± 0.8 kcal/mol; ΔE -10.8 ± 0.8 kcal/mol

C=C(Br)/C(O)=C(\C)CC
* C=C(CC)/C(O)=C(\C)Br, activation energy 35.7 ± 0.6 kcal/mol; ΔE -3.8 ± 0.6 kcal/mol
* CCC1(C)CC(Br)=C1O, activation energy 40.2 ± 0.6 kcal/mol; ΔE 2.0 ± 0.6 kcal/mol
* Br.C#C/C(O)=C(\C)CC, activation energy 50.4 ± 0.6 kcal/mol; ΔE 30.5 ± 0.7 kcal/mol
* C=C(Br)C(=O)C(C)CC, activation energy 63.3 ± 0.6 kcal/mol; ΔE -9.0 ± 0.6 kcal/mol
* C.C=C(C)C(=O)C(=C)Br, activation energy 66.1 ± 0.6 kcal/mol; ΔE 13.3 ± 0.6 kcal/mol

O=C1N=C1Cl.O=C1OOOC1=O
* O=C1OOO[C@]12OC1=N[C@]1(Cl)O2, activation energy 42.7 ± 0.8 kcal/mol; ΔE 36.1 ± 0.8 kcal/mol

C=C=C(CO)C(C)O
* C=O.CC#CC(C)O, activation energy 43.9 ± 0.3 kcal/mol; ΔE 19.0 ± 0.3 kcal/mol
* CC#CCO.CC=O, activation energy 45.9 ± 0.3 kcal/mol; ΔE 14.2 ± 0.3 kcal/mol
* C=CO.CC#CCO, activation energy 60.9 ± 0.3 kcal/mol; ΔE 23.5 ± 0.3 kcal/mol
* C=C[C@]1(CO)O[C@@H]1C, activation energy 70.5 ± 0.3 kcal/mol; ΔE -4.2 ± 0.3 kcal/mol
* C=C=C(C=C)CO.O, activation energy 71.0 ± 0.3 kcal/mol; ΔE 12.5 ± 0.3 kcal/mol
* C#C/C(=C\C)CO.O, activation energy 71.3 ± 0.4 kcal/mol; ΔE 11.5 ± 0.3 kcal/mol
* C=C=CCO.CC=O, activation energy 83.6 ± 0.3 kcal/mol; ΔE 15.8 ± 0.3 kcal/mol
* C=C=CC(C)O.C=O, activation energy 87.6 ± 0.4 kcal/mol; ΔE 20.8 ± 0.3 kcal/mol

C/N=C/NCN.C1=NCCCS1
* C/N=C/C1CN=CSC1.NCN, activation energy 75.6 ± 0.9 kcal/mol; ΔE 5.3 ± 0.8 kcal/mol

S=C1N=C(Br)[C]N1
* N=C=C(Br)N=C=S, activation energy 25.3 ± 2.1 kcal/mol; ΔE -16.8 ± 0.5 kcal/mol
* S=C1N=CC(Br)=N1, activation energy 49.8 ± 0.5 kcal/mol; ΔE -30.4 ± 0.5 kcal/mol
* SC1=NC(Br)=C=N1, activation energy 53.8 ± 2.1 kcal/mol; ΔE 31.5 ± 2.1 kcal/mol
* S=C1N=C=C(Br)N1, activation energy 60.5 ± 2.1 kcal/mol; ΔE 17.4 ± 2.1 kcal/mol